Easiest reactions found, calculated (electronic energies, gas phase; reactants and products apart)

**C/C=C1\OP1C.FC1(Cl)NO1**

| product | barrier (kJ/mol) | reaction energy (kJ/mol) |
|---|---|---|
| C[C@@H]1O[C@@](F)(Cl)N[C@]12OP2C | 123 ± 11 | -361 ± 3 |


**C=C(CF)/C(CC)=C(\C)N**

| product | barrier (kJ/mol) | reaction energy (kJ/mol) |
|---|---|---|
| C=C(N)/C(CC)=C(\C)CF | 159 ± 3 | 5 ± 3 |
| C.C=C(CF)C(=C)C(C)=N | 296 ± 3 | 72 ± 3 |
| CCC1=C(CF)CCC1=N.[H][H] | 374 ± 3 | 40 ± 3 |